Substituent effects on [R]C(=N)C[SiH3], calculated (gas phase, electronic energies; products apart; closed-shell steps only; lowest routes found; machine-learned potential, ±0.4 kcal/mol)

R = ethynyl: C#CC(=N)C[SiH3] → C#CC#N.C[SiH3]

| R | barrier (kcal/mol) | reaction energy (kcal/mol) |
|---|---|---|
| ethyl | 90.1 | +4.2 |
| isopropenyl | 98.9 | +6.3 |
| amino | 102.1 | +17.1 |
| ethynyl | 102.7 | +8.1 |
| cyano | 105.8 | +14.8 |